[3,3] sigmatropic shift: 10 computed examples (gas phase, electronic energies; closed-shell steps only; machine-learned potential, ±3 kJ/mol)

barrier in kJ/mol
SNC1OC2=CCC1=CC2 → O=C1C[C@@H]2/C(=C/NS)C[C@H]12: 6
N#COC1(Cl)C=C1 → O=C=NC1C=C1Cl: 78
C=CSC(C)/N=C/C → C/C=N/C(C)CC=S: 121
C=CCC(C)/N=C\CC → C=CCC(CC)/N=C/C: 134
C=CC1(O)C=CC=C(F)S1 → OC1=CCC(C(F)=S)C=C1: 152
CC=C1COC(=S)OC1 → C=C1COC(=O)SC1C: 159
CC#CC(C)OC=N → CC=C=C(C)NC=O: 163
C=CP(O)SC(C)=O → CC(=S)OC/C=P/O: 176
C#CC(=C=C)OC(=O)ONC → C=C=C=C=COC(=O)ONC: 189
C=C1CCC(=O)C(C)(OC)S1 → C=C1COC(=C)C(C)(OC)S1: 229